Easiest reactions found, calculated (gas phase, electronic energies; reactants and products apart; closed-shell steps only)

reaction, reaction energy, barrier (kJ/mol)
CN(C)C.CS(=O)CN=C=S >> CCN(C)C.OSCN=C=S  -22 ± 3  337 ± 9